Isomers, calculated energies in kJ/mol (gas phase, electronic energies; best shapes found; ±3 kJ/mol)

CCC(N)C(C)=O < C=C(O)C(N)CC < CC[C@H]1N[C@@]1(C)O
0, 48, 82

---

NC(C=O)C/C=C\OC(F)(F)F < NC(C=O)C/C=C/OC(F)(F)F < C=CC(O/C=C\N)OC(F)(F)F
0, 4, 51